Computed reactant, transition state and product (electronic energies, gas phase; ±0.6 kcal/mol)

F[C@@H]1CN[C@@H](/C=C\Br)S1 → FC(S)C/N=C/C=C\Br

Reactant (Å):
F 2.513 -1.121 1.349
C 1.324 -0.449 1.599
C 0.153 -1.402 1.255
N -0.830 -0.751 0.408
C -0.121 0.127 -0.487
C -1.006 1.128 -1.131
C -0.958 1.529 -2.397
Br 0.271 0.878 -3.663
S 1.139 1.004 0.568
H 1.360 -0.148 2.643
H -0.325 -1.796 2.148
H 0.604 -2.232 0.709
H -1.456 -0.197 0.980
H 0.420 -0.463 -1.223
H -1.747 1.599 -0.493
H -1.620 2.279 -2.798

Transition state (Å), 38 kcal/mol above it:
F 2.265 -0.382 0.708
C 1.309 -0.119 1.731
C 0.180 -1.133 1.471
N -0.762 -0.491 0.559
C -0.418 -0.218 -0.655
C -1.086 0.794 -1.420
C -0.840 1.030 -2.716
Br 0.377 0.077 -3.761
S 0.760 1.564 1.716
H 1.800 -0.393 2.664
H -0.347 -1.369 2.389
H 0.564 -2.039 1.005
H -1.341 0.205 1.023
H 0.393 -0.792 -1.085
H -1.799 1.426 -0.908
H -1.336 1.822 -3.254

Product (Å), at +9 kcal/mol:
F 2.186 0.555 1.080
C 1.274 0.150 2.045
C 0.265 -0.764 1.373
N -0.544 -0.021 0.430
C -0.414 -0.334 -0.800
C -1.168 0.382 -1.816
C -1.095 0.172 -3.132
Br 0.010 -1.117 -3.943
S 0.553 1.558 2.889
H 1.832 -0.404 2.800
H -0.384 -1.177 2.145
H 0.820 -1.578 0.894
H -0.362 1.802 1.944
H 0.254 -1.131 -1.129
H -1.838 1.155 -1.463
H -1.672 0.735 -3.847

Bond lengths, start to saddle to product (Å; atoms in order): N4–H13 1.01, 1.02, 2.38; C5–S9 1.86, 3.19, 4.26; S9–H13 2.89, 2.60, 1.34